Calculated reaction path (electronic energies, gas phase; ±0.6 kcal/mol)

CC1(N=C=S)OCNS1 → C=[NH+]SC(C)=O.N#C[S-]

Reactant (Å):
C -1.952 -0.493 -0.678
C -0.648 -0.027 -0.085
N -0.842 0.308 1.319
C -0.126 0.517 2.257
S 0.738 0.813 3.539
O 0.336 -1.012 -0.191
C 1.606 -0.480 -0.639
N 1.616 0.951 -0.506
S 0.050 1.431 -0.964
H -1.803 -0.738 -1.726
H -2.708 0.284 -0.583
H -2.290 -1.377 -0.142
H 2.387 -0.931 -0.035
H 1.714 -0.742 -1.690
H 1.799 1.230 0.454

Transition state (Å), 25.7 kcal/mol above it:
C -1.967 -0.497 -0.989
C -0.529 -0.287 -0.684
N -1.356 0.098 1.846
C -0.379 0.520 2.339
S 1.051 1.123 2.932
O 0.255 -1.186 -0.397
C 1.935 -0.323 -0.393
N 1.562 0.911 -0.082
S 0.160 1.344 -0.920
H -2.084 -0.502 -2.075
H -2.554 0.305 -0.555
H -2.280 -1.449 -0.576
H 2.487 -0.869 0.361
H 2.070 -0.577 -1.435
H 1.508 1.122 0.959

Product (Å), at 19.7 kcal/mol:
C -2.112 -0.480 -1.071
C -0.654 -0.605 -0.797
N -1.375 0.343 1.988
C -0.384 0.872 2.316
S 1.069 1.613 2.686
O -0.056 -1.566 -0.427
C 2.286 -0.361 -0.248
N 1.531 0.649 -0.053
S 0.212 1.004 -1.071
H -2.304 0.265 -1.842
H -2.555 -0.146 -0.130
H -2.514 -1.448 -1.354
H 2.977 -0.622 0.543
H 2.252 -0.916 -1.173
H 1.503 1.132 0.967

Changing bonds at start, saddle and product (Å; atoms numbered as listed): C2–N3 1.46, 2.69, 3.03; O6–C7 1.45, 1.89, 2.64


S=C1C=CNCNP1S → [S-]P1NC[NH+]=CC=C1S ([1,4] hydrogen shift)

Reactant (Å):
S -1.179 -1.753 2.385
C -0.834 -0.828 1.061
C -0.925 -1.377 -0.265
C -0.414 -0.953 -1.460
N 0.409 0.079 -1.743
C 1.015 0.918 -0.732
N 0.049 1.640 0.047
P -0.697 0.972 1.406
S 0.996 0.996 2.704
H -1.439 -2.328 -0.316
H -0.666 -1.546 -2.328
H 0.700 0.194 -2.695
H 1.589 0.301 -0.036
H 1.696 1.597 -1.243
H -0.519 2.292 -0.470
H 0.485 0.034 3.489

Transition state (Å), 9.4 kcal/mol above it:
S -0.607 -1.638 2.449
C -0.662 -0.667 1.079
C -1.025 -1.237 -0.184
C -0.579 -0.891 -1.430
N 0.360 0.010 -1.773
C 1.109 0.775 -0.799
N 0.280 1.635 -0.004
P -0.523 1.110 1.384
S 0.603 1.221 3.058
H -1.646 -2.123 -0.159
H -0.977 -1.447 -2.268
H 0.573 0.123 -2.746
H 1.611 0.093 -0.109
H 1.862 1.341 -1.347
H -0.166 2.388 -0.501
H 0.052 -0.456 3.151

Product (Å), at 5.7 kcal/mol:
S -0.763 -1.702 2.488
C -0.569 -0.648 1.114
C -0.935 -1.238 -0.150
C -0.545 -0.920 -1.414
N 0.341 0.020 -1.828
C 1.129 0.806 -0.919
N 0.335 1.617 -0.018
P -0.264 1.012 1.413
S 0.550 1.550 3.094
H -1.604 -2.089 -0.092
H -0.979 -1.493 -2.221
H 0.461 0.152 -2.814
H 1.738 0.155 -0.291
H 1.789 1.433 -1.517
H -0.137 2.404 -0.429
H -0.285 -0.817 3.387

Changing bonds at start, saddle and product (Å; atoms numbered as listed): S9–H16 1.34, 1.77, 2.53; S1–H16 2.68, 1.53, 1.35